Computed reactions, easiest found (gas phase, no zero-point energy; products apart; closed-shell steps only; from a machine-learned potential, ±0.04 eV)

**CO[C@H]1C(=O)NC(=O)[C@H]1CCl**
* CO[C@H]1C(O)=NC(=O)[C@H]1CCl, activation energy 2.39 eV; reaction energy 0.73 eV  ([1,3] hydrogen shift)
* COC(CCCl)C(=O)N=C=O, activation energy 4.73 eV; reaction energy 0.65 eV

**C#CC[C@H]1C(=O)NC(=O)[C@@H]1N(C)C**
* C#CCC1C=C(O)NC1=O.C=NC, activation energy 3.17 eV; reaction energy 1.62 eV
* C#CCC(=C=O)C(C(N)=O)N(C)C, activation energy 3.59 eV; reaction energy 1.41 eV

**COC(=O)[C@H]1C(=O)NC(=O)[C@@H]1c1cccs1**
* COC(=O)[C@H]1C(O)=NC(=O)[C@@H]1c1cccs1, activation energy 2.39 eV; reaction energy 0.71 eV  ([1,3] hydrogen shift)
* COC(=O)C1=CC(=O)NC1=O.c1ccsc1, activation energy 2.92 eV; reaction energy 1.19 eV

**CS[C@H]1C(=O)NC(=O)[C@@H]1CF**
* CS[C@H]1C(=O)N=C(O)[C@@H]1CF, activation energy 2.40 eV; reaction energy 0.73 eV  ([1,3] hydrogen shift)
* CS[C@H]1C(O)=NC(=O)[C@@H]1CF, activation energy 2.41 eV; reaction energy 0.72 eV  ([1,3] hydrogen shift)
* C=C1C(=O)NC(=O)C1SC.F, activation energy 2.68 eV; reaction energy 0.58 eV  (loss of hydrogen fluoride)
* CSC1C(=O)NC(O)=C1CF, activation energy 3.31 eV; reaction energy 0.94 eV  ([1,3] hydrogen shift)
* CSC1=C(O)NC(=O)C1CF, activation energy 3.42 eV; reaction energy 0.78 eV  ([1,3] hydrogen shift)
* CSC(=C=O)C(CF)C(N)=O, activation energy 3.86 eV; reaction energy 1.35 eV
* CSC(C(N)=O)C(=C=O)CF, activation energy 3.86 eV; reaction energy 1.24 eV
* CSC(CCF)C(=O)N=C=O, activation energy 4.76 eV; reaction energy 0.78 eV
* CSCC(CF)C(=O)N=C=O, activation energy 4.93 eV; reaction energy 0.87 eV

**CO[C@H]1C(=O)NC(=O)[C@@H]1C1CCC1**
* C=O.O=C1NC(O)=CC1C1CCC1, activation energy 2.98 eV; reaction energy 1.41 eV  (loss of formaldehyde)
* COC(C(N)=O)C(=C=O)C1CCC1, activation energy 3.64 eV; reaction energy 1.30 eV
* COC1=C(O)NC(=O)C1C1CCC1, activation energy 3.77 eV; reaction energy 1.08 eV  ([1,3] hydrogen shift)
* COCC(C(=O)N=C=O)C1CCC1, activation energy 4.72 eV; reaction energy 0.75 eV

**CC#C[C@H]1C(=O)NC(=O)[C@@H]1OC(C)=O**
* CC#C[C@H]1C(O)=NC(=O)[C@@H]1OC(C)=O, activation energy 2.36 eV; reaction energy 0.69 eV  ([1,3] hydrogen shift)
* CC1=C=C2C(=O)NC(=O)[C@@H]2O[C@@H](C)O1, activation energy 3.30 eV; reaction energy 1.17 eV
* CC=C=CC(OC(C)=O)C(=O)N=C=O, activation energy 3.55 eV; reaction energy 0.72 eV
* CC#CCC(OC(C)=O)C(=O)N=C=O, activation energy 4.72 eV; reaction energy 0.61 eV

**C#C[C@H]1C(=O)NC(=O)[C@@H]1B(O)O**
* C=C=CC(B(O)O)C(=O)N=C=O, activation energy 3.60 eV; reaction energy 0.80 eV
* C#CCC(B(O)O)C(=O)N=C=O, activation energy 4.73 eV; reaction energy 0.82 eV

**CO[C@H]1C(=O)NC(=O)[C@H]1CCO**
* CO[C@H]1C(=O)N=C(O)[C@H]1CCO, activation energy 2.38 eV; reaction energy 0.78 eV  ([1,3] hydrogen shift)
* CO[C@H]1C(O)=NC(=O)[C@H]1CCO, activation energy 2.50 eV; reaction energy 0.74 eV  ([1,3] hydrogen shift)
* C=O.CO[C@H]1C(=O)NC(=O)[C@H]1C, activation energy 4.21 eV; reaction energy 0.84 eV  (loss of formaldehyde)
* COC1CCCOC(=O)NC1=O, activation energy 4.53 eV; reaction energy 0.27 eV

**O=C1NC(=O)[C@H](C(F)F)[C@H]1F**
* O=C1N=C(O)[C@H](F)[C@H]1C(F)F, activation energy 2.39 eV; reaction energy 0.64 eV  ([1,3] hydrogen shift)
* O=C1N=C(O)[C@H](C(F)F)[C@H]1F, activation energy 2.41 eV; reaction energy 0.73 eV  ([1,3] hydrogen shift)
* F.O=C1C=C(C(F)F)C(=O)N1, activation energy 2.73 eV; reaction energy 0.47 eV  (loss of hydrogen fluoride)
* F.O=C1NC(=O)C(F)/C1=C\F, activation energy 2.85 eV; reaction energy 0.87 eV  (loss of hydrogen fluoride)
* O=C1NC(O)=C(F)C1C(F)F, activation energy 3.82 eV; reaction energy 1.23 eV  ([1,3] hydrogen shift)
* NC(=O)C(C(F)=C=O)C(F)F, activation energy 3.94 eV; reaction energy 1.87 eV
* N=C1OC(=O)[C@H](C(F)F)[C@H]1F, activation energy 4.13 eV; reaction energy 0.82 eV  ([1,3] shift of a group)

**CC(C)[C@H]1C(=O)NC(=O)[C@@H]1CF**
* CC(C)[C@H]1C(O)=NC(=O)[C@@H]1CF, activation energy 2.35 eV; reaction energy 0.71 eV  ([1,3] hydrogen shift)
* CC(C)[C@H]1C(=O)N=C(O)[C@@H]1CF, activation energy 2.45 eV; reaction energy 0.78 eV  ([1,3] hydrogen shift)
* C=CC.O=C1NC(O)=CC1CF, activation energy 3.06 eV; reaction energy 2.21 eV  (loss of propene)
* CC(C)C(C(N)=O)C(=C=O)CF, activation energy 3.85 eV; reaction energy 1.50 eV
* CC(C)C(=C=O)C(CF)C(N)=O, activation energy 4.04 eV; reaction energy 1.53 eV
* CC(C)/C=C(/O)NC(=O)/C=C/F, activation energy 4.11 eV; reaction energy 1.75 eV
* CC(C)CC(CF)C(=O)N=C=O, activation energy 4.74 eV; reaction energy 0.94 eV
* CC(C)C(CCF)C(=O)N=C=O, activation energy 4.83 eV; reaction energy 0.90 eV

**C#CC[C@H]1C(=O)NC(=O)[C@@H]1C**
* C#CC[C@H]1C(=O)N=C(O)[C@@H]1C, activation energy 2.35 eV; reaction energy 0.71 eV  ([1,3] hydrogen shift)
* C#CCC(=C=O)C(C)C(N)=O, activation energy 3.77 eV; reaction energy 1.56 eV
* C#CCCC(C)C(=O)N=C=O, activation energy 4.74 eV; reaction energy 0.84 eV
* C#CCC(CC)C(=O)N=C=O, activation energy 4.85 eV; reaction energy 0.92 eV

**NC[C@H]1C(=O)NC(=O)[C@@H]1CCO**
* NC[C@H]1C(=O)N=C(O)[C@@H]1CCO, activation energy 2.41 eV; reaction energy 0.72 eV  ([1,3] hydrogen shift)
* NC[C@H]1C(O)=NC(=O)[C@@H]1CCO, activation energy 2.42 eV; reaction energy 0.79 eV  ([1,3] hydrogen shift)
* NCC1C(=O)NC(O)=C1CCO, activation energy 3.69 eV; reaction energy 0.88 eV  ([1,3] hydrogen shift)